Computed reactions, easiest found (gas phase, no zero-point energy; products apart; closed-shell steps only; from a machine-learned potential, ±1.4 kJ/mol)

CCO/C(=C/O)OC
* CCOC([C]O)OC, reaction energy 181 kJ/mol; activation energy 259 kJ/mol
* CCOC.O=C=CO, reaction energy 105 kJ/mol; activation energy 302 kJ/mol